Addition: 25 computed examples (gas phase, electronic energies; relative to separate molecules; closed-shell steps only; ±0.8 kcal/mol)

barrier, reaction energy in kcal/mol
- C/C=N\CSN.C=C(C)NNC → CNNC(C)(C)C(C)/N=C/SN: 37.0, -26.2
- C=CCC(Cl)Cl.O=C1OCC1Cl → O[C@]1(C/C=C/C(Cl)Cl)OC[C@@H]1Cl: 42.6, -2.9
- C=CC#CC.CB(CBr)NS → CC=C=CCN(S)B(C)CBr: 60.9, -13.2
- C=NC/C=C/N.CP1[C@H](N)[C@H]1Cl → C=NCC[C@H](N)N[C@@H]1[C@@H](Cl)P1C: 51.2, -19.1
- C=CCC(Cl)Cl.O=C1OCC1Cl → CC(CC(Cl)Cl)OC1=C(Cl)CO1: 48.1, +11.1
- CO/C(Br)=C/N.N=C1N=C1C(=O)F → CO[C@](Br)(C=N)[C@@](O)(F)C1=NC1=N: 29.6, -12.9
- Cl/C(Br)=C1/CP1.N#CP1CCN1 → N=C(P1CCN1)C(Cl)(Br)C1=PC1: 26.0, -4.3
- CN(S)CCS.N#CCC(=N)Cl → CN(S)CCSC(=N)CC(=N)Cl: 50.1, -13.0
- C#CSC(C)O.C[Si](C)(C)C#N → C#CSC(C)OC(=N)[Si](C)(C)C: 52.5, +4.0
- C=C=NC[SiH3].O[C@H]1[C@@H](S)[C@H]1Cl → C/C(=N/C[SiH3])S[C@@H]1[C@H](O)[C@@H]1Cl: 19.2, -36.2
- C/C=C(\S)CCl.C=NOC(=C)Br → C=C(Br)ONCC(C)/C(S)=C\Cl: 33.2, -13.0
- C/N=C(\O)ON.C=C1ON(O)C1=C → C=C1N(O)OC1(C)N(C)C(=O)ON: 23.3, -38.0
- CC(CO)OCl.C[SiH2]C#CO → C[SiH2][C@H]([C]O)OC[C@@H](C)OCl: 55.8, +13.8
- ClP1S[C@H]2O[C@H]21.NC#CC=O → NC(=C=CO)[C@]12O[C@H]1P(Cl)S2: 48.8, -22.7
- Fc1ccccc1.[CH2-][S+](C)C → C[S+](C)CC1C=C[C-](F)C=C1: 37.7, +27.0
- NSC1CC1.S=C(Br)C1CS1 → [S-][C@](Br)([NH2+]SC1CC1)[C@H]1CS1: 11.8, +3.0
- CC#CC(C)=O.CNP(C)S → CC([O-])=C=C(C)[NH+](C)P(C)S: 25.3, +23.6
- CC#CC[SiH3].NC(N)CC=S → CC(=C=C[SiH3])C(S)CC(N)N: 18.4, -23.7
- C=C1CP2CN12.C=CCC(=C)O → C=C/C=C(\O)CC1(C)CP2CN21: 36.9, -37.2
- C/C=C1\CCS1.FC1=C=[PH]=C1Cl → FC1=C(Cl)PC1C/C=C1\CCS1: 3.9, -77.1
- C=C(CO)CP.N#CCSCl → C=C(CO)CPC(=N)CSCl: 51.0, -11.5
- CC(=S)/N=C/N.CCC(O)C=S → CC[C@H](O)[C@@H](S)N/C=N/C(C)=S: 32.8, -18.4
- C=C=NC(=O)Br.C=NC(C)(C)N → C=NC(C)(C)[NH2+]C(=C)/N=C(\[O-])Br: 4.7, -17.6
- BN1SC1F.C=C(C)C(=C)F → CC(C)=C(F)CBN1SC1F: 44.7, -32.1
- C=CBOC.O=C1N=CC1=S → C=CB(OC)OC1=NCC1=S: 46.5, -52.4